Computed barriers and reaction energies (gas phase, electronic energies; relative to separate molecules; ±4 kJ/mol)

N(c1o[nH]o[nH][n:4]1)=[O:3].NC1=NC[C:1]1=[S:2] → NC1=NC[C:1]12[S:2][O:3]N=C1ONON[N:4]12 ([4+2] cycloaddition): formed C1–N4, S2–O3; Ea = 72 kJ/mol, reaction energy -84 kJ/mol

N[C:1]1=[N:2]CC1=S.O=Nc1n[nH]o[nH:3]o1 → N[C:1]1([n:3]2o[nH]nc(N=O)o2)C(=S)C[NH:2]1 (addition): broken N3–H4; formed C1–N3, N2–H4; Ea = 105 kJ/mol, reaction energy -42 kJ/mol

N(c1n[nH:5]o[nH]o1)=[O:4].N[C:1]1=NC[C:2]1=[S:3] → N/[CH:1]=N/C[C:2][S:3][O:4]/N=C1/N=[N:5]ONO1 (two become one): broken C1–C2, N5–H6; formed C1–H6, S3–O4; Ea = 229 kJ/mol, reaction energy 0 kJ/mol